Isomers, calculated energies in kcal/mol (gas phase, electronic energies; best shapes found; machine-learned potential, ±0.6 kcal/mol)

| isomer | energy |
|---|---|
| CC1=NC=CN(C)C1Br | 0.0 |
| CC1=NC(C)CN=C1Br | 3.1 |
| CC1=C(Br)N(C)CC=N1 | 16.1 |
| C=C/N=C(C)\C(Br)=N\C | 23.7 |
| CC1N=C[CH-][N+](C)=C1Br | 32.1 |
| CC1=NCC=[N+](C)[C-]1Br | 32.4 |

---

| isomer | energy |
|---|---|
| ClC1OCC=C1Br | 0.0 |
| ClC1COC=C1Br | 1.1 |
| C=CC(Cl)(Br)C=O | 5.8 |
| Cl[C@]1(Br)[C@@H]2CO[C@@H]21 | 39.0 |

---

| isomer | energy |
|---|---|
| COCN=C=[NH+]C(C)=O | 0.0 |
| C[OH+]CN=C=NC(C)=O | 11.9 |
| C=C(O)[NH+]=C=NCOC | 17.1 |

---

| isomer | energy |
|---|---|
| C[C@@H]1CC(=S)N(C)[C@H]1C | 0.0 |
| C=C1SCCC(C)N1C | 24.4 |
| C=CC(C)N(C)C(C)=S | 26.6 |
| C/C=C/CS/C(C)=N/C | 31.0 |